Loss of methane: 6 computed examples (gas phase, electronic energies; closed-shell steps only; from a machine-learned potential)

barrier in kcal/mol
CN/C(=C/N)C(C)C>>C.C/C=C(\C=N)NC  72.9 ± 0.6
CC(N)C(C)(O)O>>C.CC(N)C(=O)O  82.9 ± 0.5
C=C(OC)C(C)(O)SCC>>C.C=C(OC)C(=O)SCC  88.8 ± 0.7
CCNNC(C)(CC)C(C)=S>>C.CCN1NC(C)(CC)C1=S  97.3 ± 2.2
CCOC(F)C(C)(C)CF>>C.C=[O+][C-](F)C(C)(C)CF  100.0 ± 0.7
C=C(C)CBr>>C.C#CCBr  117.8 ± 0.3